Loss of ammonia: 10 computed examples (electronic energies, gas phase; products apart; closed-shell steps only; machine-learned potential, ±0.6 kcal/mol)

barrier, reaction energy in kcal/mol
NC(N)N(O)C(Cl)Cl → N.N=CN(O)C(Cl)Cl: 55, 14
CC(C)=C(C=O)CCC(N)=O → CC(C)=C(C=O)CC=C=O.N: 78, 40
CC(N)C1=NCC1 → C=CC1=NCC1.N: 74, 14
CC#C[C@H](C)[C@](N)(O)[SiH3] → CC#CC(C)C(=O)[SiH3].N: 39, 10
N[C@H]1CS[C@@H](CBr)N1 → BrCC1N=CCS1.N: 53, 9
CNP(N)CBr → C/N=P/CBr.N: 50, 39
C=NN(C)C(N)CCO → C=NN(C)/C=C/CO.N: 74, 19
C/N=C/C#CC(C)(N)O → C/N=C/C#CC(C)=O.N: 41, 7
NC1CN=CN1 → C1=NC=NC1.N: 47, 13
CC[SiH2]CCC(C)(C)N → CC[SiH2]CC=C(C)C.N: 74, 14